Computed reactions and barriers (electronic energies, gas phase; relative to separate molecules; ±0.7 kcal/mol)

BrSC1C[NH:1]1.O1[SiH2]C1[C:3]#[N:2]>>BrS[C@@H]1C[N:1]1[C:3]([C@H]1O[SiH2]1)=[NH:2]
broken N1–H4; formed N1–C3, H4–N2
activation energy 53.6 kcal/mol, ΔE -15.1 kcal/mol